Calculated relative energies of isomers, kcal/mol (gas phase, electronic energies; best shapes found; ±0.7 kcal/mol)

CCC(=C=S)C=O < CCSC#CC=O < CCOC=C=C=S
0.0, 20.2, 24.3

C=C(N)C(=C)O < C=CC(=N)CO < C=CC1(N)CO1 < CC1=C(N)CO1 < C=C=C(N)CO < C=C1CC1(N)O
0.0, 1.3, 16.7, 20.6, 20.7, 26.5

N#CC1C(=S)C=CC=C1F < N#CC1=C(F)[C@@H]2C[C@@H]2C1=S < N#CC1=C2SCC2C=C1F < N#CC1=C2SC2CC=C1F < C=C/C=C(/F)C(=C=S)C#N
0.0, 6.6, 15.7, 20.8, 25.2

C=C(NC=N)C(=C)C(C)=O < C=C(/N=C/N)C1=C(C)OC1 < C=C(/N=C\N)C1COC1=C < C=C(NC=N)C1=C(C)OC1 < CC1=C(C2=[NH+][CH-]NC2)CO1
0.0, 20.9, 22.9, 24.4, 58.3

CC1NC=C(Cl)CC1(C)C < CC(N)C(C)(C)C=C=CCl < CC1[NH2+]C([CH-]Cl)=CC1(C)C
0.0, 34.8, 55.8

CC1NCNO1 < C/C=N/CNO < C=CNCNO
0.0, 7.8, 9.8